Lowest calculated barriers found (electronic energies, gas phase; machine-learned potential, ±0.5 kcal/mol)

Reactions of C=CO[C@]1(C)C(=C)[C@@H]1O

| product | barrier (kcal/mol) | reaction energy (kcal/mol) |
|---|---|---|
| CC1=C(CCC=O)C1O | 37 | -15 |